Calculated reactions (gas phase, no zero-point energy; closed-shell steps only)

reactant: CC(C)[C@H](O)[C@@H:2]([NH:1]C)[CH3:3]
product: CC(C)C(O)[CH:2]=[CH2:3].C[NH2:1]
bonds: broken N1–C2, C3–H4; formed N1–H4
barrier: 289 ± 3 kJ/mol

reactant: CN[C@@H:1](C)[C@H:2](C(C)C)[OH:3]
product: CN/[C:1](C)=[CH:2]/C(C)C.[OH2:3]
bonds: broken C1–H4, C2–O3; formed O3–H4
barrier: 323 ± 3 kJ/mol

reactant: CC(C)[C@H](O)[C@@H:2]([NH:1]C)[CH3:3]
product: CC(C)C(O)/[CH:2]=[N:1]/C.[CH4:3]
bonds: broken N1–H4, C2–C3; formed C3–H4
barrier: 362 ± 9 kJ/mol

reactant: CN[C@@H](C)[C@@H:1]([OH:2])[CH:3](C)C
product: CNC(C)[CH:1]=[O:2].C[CH2:3]C
bonds: broken C1–C3, O2–H4; formed C3–H4
barrier: 378 ± 3 kJ/mol

reactant: CN[C@@H:1](C)[C@H:2](C(C)C)[OH:3]
product: CC(C)[CH:2]=[O:3].CN[CH2:1]C
bonds: broken C1–C2, O3–H4; formed C1–H4
barrier: 395 ± 3 kJ/mol

reactant: CC(C)[C@H](O)[C@@H:2]([NH:1]C)[CH3:3]
product: CC(C)C(O)[CH2:2][CH2:3][NH:1]C
bonds: broken N1–C2, C3–H4; formed N1–C3, C2–H4
barrier: 522 ± 3 kJ/mol